Isomers, calculated energies in eV (gas phase, electronic energies; best shapes found; from a machine-learned potential, ±0.02 eV)

CC1(C)OCC(Br)S1 < C[C@H]1COC[C@H](Br)S1 < C[C@H]1COC[C@@H](Br)S1 < C=C(C)SC(Br)CO
0.00, 0.14, 0.16, 0.60